Computed reactions, easiest found (gas phase, electronic energies; reactants and products apart; closed-shell steps only)

Start: COC(C)/C(N)=C(/C)O
- C/C=C(\N)C(C)=O.CO: barrier 128 ± 3 kJ/mol   ΔE 1 ± 3 kJ/mol  (loss of methanol)
- C/C=C(/N)C(C)=O.CO: barrier 150 ± 3 kJ/mol   ΔE 25 ± 3 kJ/mol  (loss of methanol)
- C.COC(C)C(N)=C=O: barrier 402 ± 3 kJ/mol   ΔE 95 ± 3 kJ/mol  (loss of methane)

Start: C=NCN(C)C.O=CC(=O)S
- CN(C)/C=N/CC(O)C(=O)S: barrier 130 ± 3 kJ/mol   ΔE -143 ± 3 kJ/mol  (addition)

Start: CC(=O)CS(=O)(=O)Cl
- CC(=O)C=S(=O)=O.Cl: barrier 227 ± 2 kJ/mol   ΔE 132 ± 2 kJ/mol  (loss of hydrogen chloride)
- C/C(O)=C\S(=O)(=O)Cl: barrier 240 ± 2 kJ/mol   ΔE 30 ± 2 kJ/mol  ([1,3] hydrogen shift)
- C/C(O)=C/S(=O)(=O)Cl: barrier 242 ± 2 kJ/mol   ΔE 3 ± 2 kJ/mol  ([1,3] hydrogen shift)
- C=S(=O)(Cl)OC(C)=O: barrier 248 ± 2 kJ/mol   ΔE 176 ± 2 kJ/mol  ([1,3] shift of a group)
- CC(=O)C=S(=O)(O)Cl: barrier 261 ± 2 kJ/mol   ΔE 156 ± 2 kJ/mol  ([1,3] hydrogen shift)
- C=C=O.C=S(=O)(O)Cl: barrier 300 ± 2 kJ/mol   ΔE 295 ± 3 kJ/mol  (loss of ketene)
- C=C1CS(=O)(O)(Cl)O1: barrier 300 ± 2 kJ/mol   ΔE 205 ± 2 kJ/mol

Start: C#CC(C=C)C1=CC1=O
- C#C/C(C=C)=C\C=C=O: barrier 180 ± 2 kJ/mol   ΔE -149 ± 2 kJ/mol
- C#C/C(C=C)=C/C=C=O: barrier 215 ± 2 kJ/mol   ΔE -140 ± 2 kJ/mol
- O=C1C=C1C1=CCC=C1: barrier 248 ± 2 kJ/mol   ΔE -179 ± 2 kJ/mol
- C#C/C=C1C=C/1OC=C: barrier 368 ± 9 kJ/mol   ΔE 87 ± 2 kJ/mol  ([1,5] shift of a group)

Start: C=CC(C)(N)NCNC
- C=CC(C)=N.CNCN: barrier 236 ± 3 kJ/mol   ΔE 45 ± 3 kJ/mol
- C=C/C(C)=N\CNC.N: barrier 249 ± 3 kJ/mol   ΔE 37 ± 3 kJ/mol  (loss of ammonia)
- C=[C-]C(C)([NH3+])NCNC: barrier 280 ± 3 kJ/mol   ΔE 259 ± 3 kJ/mol  ([1,3] hydrogen shift)
- C=CC(=C)NCNC.N: barrier 298 ± 3 kJ/mol   ΔE 43 ± 3 kJ/mol  (loss of ammonia)
- CNCN1[C@H](C)[C@]1(C)N: barrier 320 ± 3 kJ/mol   ΔE 25 ± 3 kJ/mol

Start: CP(CCN)C(=O)CC=O
- CC(=O)P(C)CCNC=O: barrier 221 ± 3 kJ/mol   ΔE -79 ± 3 kJ/mol
- CP(CCN)/C(O)=C/C=O: barrier 230 ± 3 kJ/mol   ΔE -15 ± 3 kJ/mol  ([1,3] hydrogen shift)
- CP(CC=O)CCN.[C-]#[O+]: barrier 267 ± 3 kJ/mol   ΔE 4 ± 3 kJ/mol  (loss of carbon monoxide)
- CPCCNC(=O)CC=O: barrier 357 ± 3 kJ/mol   ΔE -62 ± 3 kJ/mol
- CC(=O)P(CC=O)CCN: barrier 393 ± 3 kJ/mol   ΔE -9 ± 3 kJ/mol
- C=N.CP(C)C(=O)CC=O: barrier 443 ± 3 kJ/mol   ΔE 86 ± 3 kJ/mol